Computed reactions, easiest found (gas phase, no zero-point energy; reactants and products apart; machine-learned potential)

C[C@H]1OO[C@H]1C(C)(C)C

| product | barrier (kcal/mol) | reaction energy (kcal/mol) |
|---|---|---|
| CC(C)(C)C=O.CC=O | 26.2 ± 2.1 | -60.3 ± 0.4 |
| C=CC(OO)C(C)(C)C | 61.0 ± 0.4 | -3.7 ± 0.4 |


ClCC1(Br)CCCO1

| product | barrier (kcal/mol) | reaction energy (kcal/mol) |
|---|---|---|
| Br.ClCC1=CCCO1 | 32.4 ± 0.6 | +23.2 ± 0.6 |
| Br.Cl/C=C1\CCCO1 | 32.6 ± 0.6 | +23.0 ± 0.6 |
| Br.Cl/C=C1/CCCO1 | 33.4 ± 0.6 | +23.2 ± 0.6 |
| O=C(CCl)CCCBr | 61.5 ± 0.6 | +0.6 ± 0.6 |
| ClC[C@H]1OCC[C@H]1Br | 66.2 ± 0.6 | +5.4 ± 0.6 |
| ClC1(Br)CCCOC1 | 68.2 ± 0.6 | +4.4 ± 0.6 |
| C=CCC(O)(Br)CCl | 83.0 ± 0.6 | +9.9 ± 0.6 |
| ClC1(Br)CCCCO1 | 86.8 ± 0.6 | +2.5 ± 0.6 |


C[SiH2]C#N.NC/C(N)=C\O

| product | barrier (kcal/mol) | reaction energy (kcal/mol) |
|---|---|---|
| C[SiH2]C(=N)C(N)(C=O)CN | 23.3 ± 0.7 | -3.7 ± 0.7 |